Calculated reactions, lowest barriers found (gas phase, electronic energies; products apart; closed-shell steps only)

reaction, reaction energy, barrier (kcal/mol)
CC(CC(=S)C(N)=O)P(C)C -> CC(CC(=S)C(=N)O)P(C)C | 14.6 ± 0.8 | 49.8 ± 0.8
CC(CC(=S)C(N)=O)P(C)C -> C[C@@H](C[C@]1(S)OC1=N)P(C)C | 40.6 ± 0.8 | 50.1 ± 0.8
CC(CC(=S)C(N)=O)P(C)C -> C=C(CC(S)C(N)=O)P(C)C | 4.3 ± 0.8 | 52.8 ± 0.8
CC(CC(=S)C(N)=O)P(C)C -> CP(C)[C@H]1C[C@@]([S-])(C(=[NH2+])O)C1 | 36.8 ± 0.8 | 67.4 ± 0.8
O=S(=O)(O)OCOc1ccccc1 -> O=S1(=O)OCO[C@@H]2C=CC=C[C@H]2O1 | 26.3 ± 0.9 | 56.8 ± 0.9
O=S(=O)(O)OCOc1ccccc1 -> O=COS(=O)(=O)O.c1ccccc1 | -0.3 ± 0.9 | 99.7 ± 0.9
O=S(=O)(O)OCOc1ccccc1 -> C1=CC=CCC=1.O=COS(=O)(=O)O | 77.5 ± 0.9 | 119.3 ± 2.2